Calculated relative energies of isomers, kcal/mol (gas phase, no zero-point energy; best shapes found; from a machine-learned potential, ±0.6 kcal/mol)

isomer,energy
OC1CCCN=CS1,0.0
C1CC2ON(C1)CS2,25.3
SCN1CCC=CO1,40.2

---

isomer,energy
C[C@@]1(F)[C@H]2CC[C@@H]1OC2,0.0
C=C1CC[C@H](O)[C@]1(C)F,1.0
C/C(F)=C(/C)CCC=O,8.4
C=C(CC)C(C)(F)C=O,10.3
C=C(C)C(C)(F)C(=C)O,14.4

---

isomer,energy
CC(F)/C=C/[BH2-][OH2+],0.0
BCC(F)CCO,2.7
B[C@H](O)C[C@@H](C)F,3.1

---

isomer,energy
CC1CCC(O[B-](F)(F)F)=[O+]1,0.0
C=CCCC(=[OH+])O[B-](F)(F)F,7.5
CC(F)CCC(=O)OB(F)F,15.8
CC1CC=C(O)[O+]1[B-](F)(F)F,23.5
C=CC/C=C(/O)[OH+][B-](F)(F)F,42.5

---

isomer,energy
CC(=S)NCO,0.0
CC1NCOS1,22.6
C=NC(C)SO,31.7
C=CNCOS,40.6

---

isomer,energy
B/C(Cl)=C1\CNCC1=C=O,0.0
B/C(Cl)=C(/C=C=O)CN=C,14.4
B/C(Cl)=C/C(=C=O)CN=C,15.3
[BH3-]/C(Cl)=C1\CNC=C1C#[O+],31.4
B[C@H](Cl)[C@]12CN1CC2=C=O,49.8

---

isomer,energy
CC(=N)C(=O)S,0.0
C/C(=C\[S-])[NH+]=O,45.9
CC1=C(S)ON1,67.3
CC1[N-]OC1=[SH+],96.7

---

isomer,energy
C=NC1CCC(Cl)=C1O,0.0
C#C[C@](O)(Cl)[C@H](C)N=C,33.5
C/C=N/CC=C=C(O)Cl,34.5
C=N[C@]1(C)C(=C)[C@]1(O)Cl,41.5
C[C@@H]1N2CC2=C[C@]1(O)Cl,42.7

---

isomer,energy
CC[C@]12CS[C@H](CS1)O2,0.0
CC[C@]12CS[C@H](CO1)S2,4.6
CCC1(CS)OC=CS1,15.2
CC/C(=C\S)SCC=O,19.9
C/C=C(\CS)SCC=O,21.2
CC/C(=C\S)OCC=S,36.8
CC/C(CS)=[S+]/C=C\[O-],43.0

---

isomer,energy
CC1CC[N+](C)(C)C1,0.0
C[C@H]1C[N+](C)(C)[C@H]1C,11.8
C=CC[N+](C)(C)CC,16.9